[4+2] cycloaddition, calculated (gas phase, electronic energies; relative to separate molecules; ±4 kJ/mol)

(reaction energy; kJ/mol)
N/C=C\OO.N=C=NC(=O)N1OO1>>N=C1N=C(N2OO2)O[C@H](OO)[C@@H]1N  -123
C=C/C=C\OC.O=C(Cl)CC(F)F>>CO[C@H]1C=CCO[C@@]1(Cl)CC(F)F  -67
C=C(Cl)C=C=O.C=C1CN1CS>>O=C1C=C(Cl)CC2(C1)CN2CS  -252
O=C(Cl)CC(F)(F)F.c1ccoc1>>FC(F)(F)C[C@]1(Cl)O[C@@H]2C=C[C@H]1O2  +51
O=C(Cl)CCF.Oc1ccccc1>>O[C@@]12C=C[C@@H](C=C1)O[C@]2(Cl)CCF  +139
C1=CCC=C1.O=C(Cl)CCCl>>ClCC[C@]1(Cl)O[C@@H]2C=C[C@H]1C2  -19
C=CC(=C)C.COCCC(=O)Cl>>COCCC1(Cl)CC(C)=CCO1  -77
C=CC(=C)OC.CC(=O)Cl>>COC1=CCC(C)(Cl)OC1  -76
C=CC=C.O=C(Cl)CC(F)(F)F>>FC(F)(F)CC1(Cl)CC=CCO1  -84
C=P.O=C(Cl)Cc1ccc(C(F)(F)F)cc1>>O=C(Cl)CC1=C[C@H]2PC[C@@H]1C=C2C(F)(F)F  -43